Isomers by computed energy, kcal/mol (gas phase, no zero-point energy; best shapes found; from a machine-learned potential, ±0.6 kcal/mol)

| isomer | energy |
|---|---|
| CCC[C@H](N)[C@H](C)C=O | 0.0 |
| CCCC(N)/C(C)=C\O | 4.3 |
| CCC[C@@H]1N[C@@H](O)[C@H]1C | 10.4 |

| isomer | energy |
|---|---|
| C=C1COC2(CCC2)C1=O | 0.0 |
| C=CC(=C)C(=O)C(=C)CO | 7.6 |
| C=C(CO)C(=O)C1=CCC1 | 12.3 |

| isomer | energy |
|---|---|
| FC1=CC(=S)CC1 | 0.0 |
| F[C@H]1[C@H]2CC(=S)[C@@H]12 | 37.3 |
| F[C@]12CC[C@H]1C2=S | 48.6 |
| FC1CCC2=C1S2 | 68.4 |

| isomer | energy |
|---|---|
| CC1=NN[C@H](O)[C@@H]1N | 0.0 |
| C/C(=N\N)C(=N)CO | 10.5 |
| C/C(N=N)=C(\N)CO | 17.2 |
| C[C@H](N=N)[C@@]1(N)CO1 | 35.2 |